Hydrogen transfer between molecules, calculated (electronic energies, gas phase; relative to separate molecules; machine-learned potential)

(barrier; eV)
SCCBr.[CH2-][S+](C)C | C[S+](C)C.[S-]CCBr | 0.08 ± 0.02
C=NCN(N)S.CO/N=N/C=O | C=NCN(N)[S-].CO/N=[NH+]/C=O | 0.65 ± 0.04
C/N=C/CN=O.NC1CN=CN1 | C/N=C/C[NH+]=O.NC1CN=C[N-]1 | 1.36 ± 0.09
CONC(C)Cl.OSC1=CC1 | CO[N-]C(C)Cl.O[S+]=C1CC1 | 1.47 ± 0.09